Computed reactions, easiest found (electronic energies, gas phase; relative to separate molecules; ±0.7 kcal/mol)

From NCCC(=O)O.c1ccoc1
* NCCC(=O)OC1CC=CO1, barrier 39 kcal/mol, ΔE = 0 kcal/mol  (addition)
* O=C(O)CCNC1CC=CO1, barrier 59 kcal/mol, ΔE = -7 kcal/mol  (addition)
From O=C(O)CBr.c1ccoc1
* O=C(CBr)OC1C=COC1, barrier 36 kcal/mol, ΔE = 1 kcal/mol  (addition)
* O=C(CBr)OC1CC=CO1, barrier 36 kcal/mol, ΔE = -2 kcal/mol  (addition)
* O[C@@]1(CBr)O[C@@H]2C=C[C@H]1O2, barrier 36 kcal/mol, ΔE = 15 kcal/mol  ([4+2] cycloaddition)
* O/C(=C/Br)OC1C=COC1, barrier 50 kcal/mol, ΔE = 29 kcal/mol  (addition)
* O=C(O)[C@@H](Br)[C@H]1C=CCO1, barrier 55 kcal/mol, ΔE = -5 kcal/mol  (addition)
From O=C(O)CB(O)O.c1ccoc1
* O=C(CB(O)O)OC1C=COC1, barrier 35 kcal/mol, ΔE = 2 kcal/mol  (addition)
* O=C(CB(O)O)OC1CC=CO1, barrier 37 kcal/mol, ΔE = -1 kcal/mol  (addition)
From COCCC(=O)O.c1ccoc1
* COCCC(=O)OC1CC=CO1, barrier 38 kcal/mol, ΔE = -1 kcal/mol  (addition)
* COCCC(=O)OC1C=COC1, barrier 39 kcal/mol, ΔE = 2 kcal/mol  (addition)
* COC/C=C(\O)OC1C=COC1, barrier 57 kcal/mol, ΔE = 26 kcal/mol  (addition)
* COC[C@@H](C(=O)O)[C@H]1C=CCO1, barrier 61 kcal/mol, ΔE = -2 kcal/mol  (addition)
* CO[C@@H](CC(=O)O)[C@@H]1C=CCO1, barrier 66 kcal/mol, ΔE = -5 kcal/mol  (addition)